Computed reactions and their energies (electronic energies, gas phase; relative to separate molecules; closed-shell steps only; ±0.5 kcal/mol)

**COC#C/C=C/C=O**

| product | reaction energy (kcal/mol) |
|---|---|
| COC#CC=C=CO | +27.7 |
| O=CCC=C=C1CO1 | +12.3 |

* * *

**C=P.CSC1CN1**

| product | reaction energy (kcal/mol) |
|---|---|
| CPN1CC1SC | -31.2 |
| CSC1CCPN1 | -62.3 |
| CPC1(SC)CN1 | -30.9 |